Addition, calculated barrier and reaction energy (gas phase, electronic energies; relative to separate molecules; closed-shell steps only; machine-learned potential, ±0.7 kcal/mol)

(barrier, reaction energy; kcal/mol)
- C=CCc1ccccc1.C=CO → C=CC[C@@H]1C=CC=C[C@H]1CC=O: 47.5, 3.6
- C=CO.C=COC(F)(F)F → C=COC(C)OC(F)(F)F: 49.0, -22.2
- C=CCN.c1cc[nH]c1 → NCCCC1C=CN=C1: 49.2, -7.1
- C=CCF.CC(=O)O → CC(O)(O)C/C=C/F: 45.1, -2.2
- BO.C=CC(F)F → BOC(C)C(F)F: 55.0, -17.8
- Br.C=Cc1ccc(C(F)(F)F)cc1 → C=C[C@H]1C=C[C@@](Br)(C(F)(F)F)C=C1: 46.0, 19.0
- CS/C(C)=C\F.N=NC=O → CSC(C)(CF)NN=C=O: 37.0, -34.2
- C=CC(N)=O.C=CO → NC(=O)CCCC=O: 22.6, -32.9
- C=CNC(C)=O.C=COC → COC(C)C/C=N\C(C)=O: 43.0, -14.6
- CC(S)=C(O)O.N#CNO → CC(=S)C(O)(O)C(=N)NO: 15.2, -24.4